Easiest reactions found, calculated (gas phase, no zero-point energy; relative to separate molecules; products apart, ions in contact; closed-shell steps only; machine-learned potential, ±2 kJ/mol)

reaction, barrier, reaction energy (kJ/mol)
CC(Cl)C(=O)O.NN >> CC(Cl)C(=O)NN.O  145  -41
CC(Cl)C(N)=O.NN >> C[C@@H](Cl)[C@@](N)(O)NN  150  -1
ClCCCl.NN >> N[NH+]([H-]Cl)CCCl  209  -49
ClCCCl.NN >> N[NH2+]CCCl.[Cl-]  242  -56